Computed barriers for different R in [R]CCOC(C)=O (electronic energies, gas phase; products apart; closed-shell steps only; lowest routes found; machine-learned potential)

R = dimethylamino: CC(=O)OCCN(C)C → CN(C)CC=O.C[C]O

barrier, reaction energy (kcal/mol)
- methyl  106.0 ± 0.3  80.7 ± 0.3
- dimethylamino  106.1 ± 0.6  82.0 ± 0.6
- dimethylphosphino  106.1 ± 0.6  79.9 ± 0.6
- allyl  106.2 ± 0.4  81.1 ± 0.4
- acetoxy  106.9 ± 0.4  83.8 ± 0.4
- amino  106.9 ± 0.5  81.2 ± 0.5